Calculated relative energies of isomers, kcal/mol (gas phase, no zero-point energy; best shapes found; from a machine-learned potential)

isomer,energy
C[C@@H]1N=CC[C@H]1O,0.0
C/C=N\C(C)C=O,11.4 ± 0.5
C=CNC(C)C=O,13.8 ± 0.5
CC/N=C\CC=O,14.7 ± 0.5
C[C@@H]1N[C@@H]2C[C@H]1O2,25.2 ± 0.5

---

isomer,energy
CNCC(C)(C)C(=O)O,0.0
CCC(C)(N)C(=O)OC,4.3 ± 0.6
COC(=O)C(C)(C)CN,4.8 ± 0.6
COC(C)(C)C(=O)CN,25.3 ± 0.7

---

isomer,energy
CC1=CC[C@@H](O)[C@]1(C)O,0.0
C[C@@]12CC[C@@H](O)[C@]1(C)O2,7.4 ± 0.4
C[C@]1(O)[C@H]2CC[C@]1(C)O2,14.4 ± 0.4

---

isomer,energy
C=C=CCC/C(Cl)=C/C,0.0
C#C[C@@H]1CC[C@]1(Cl)CC,2.5 ± 0.6
C=C=CC(Cl)(C=C)CC,3.0 ± 0.7

---

isomer,energy
NCC(S)CCC(N)=O,0.0
NC[C@@]1(S)CC[C@@H](N)O1,15.1 ± 0.6
NCC(=O)CCC(N)S,16.2 ± 0.6
CCC(N)OC(=S)CN,16.6 ± 0.6
N/C=C(\S)CCC(N)O,19.4 ± 0.6
NCC(=S)CCC(N)O,23.2 ± 0.6

---

isomer,energy
O=C1CNCC(=O)N1,0.0
O=C1CNC=C(O)N1,22.4 ± 0.6
OC1=CNCC(O)=N1,29.9 ± 0.6
NC(=O)CNC=C=O,35.1 ± 0.6
N=C(O)/C=N\CC=O,42.8 ± 0.6
N=C(O)CNC=C=O,48.8 ± 0.6
OC1=CN2CC2(O)N1,60.0 ± 0.6
[O-]C1=NC([OH2+])=CNC1,87.5 ± 0.6

---

isomer,energy
Cc1oc(C=S)[s+]c1[O-],0.0
C=CC(=O)SC(=O)C=S,0.1 ± 0.7
CC1OC(=C=S)SC1=O,3.8 ± 0.6
C[C@@H]1O[C@]2(SC2=S)C1=O,16.6 ± 0.6
CC1=C(O)SC(=C=S)O1,23.8 ± 0.6
CC(=C=O)OC(S)=C=S,41.0 ± 0.7
C/C=C(\[O-])SC(=O)C#[S+],44.5 ± 2.1
C/C=C(/[O-])SC(=O)C#[S+],46.8 ± 2.1

---

isomer,energy
CC(=O)/[NH+]=C\C=C(\N)O,0.0
C/C(O)=[NH+]/C=C\C(N)=O,5.0 ± 0.6
CC(=[OH+])/N=C/CC(N)=O,13.5 ± 0.6
CC(=O)/[NH+]=C\CC(N)=O,15.9 ± 0.6
CC(=O)N/C=C/C([NH3+])=O,16.1 ± 0.6
C/C(O)=[NH+]/C=C/C(N)=O,16.3 ± 0.6
C=C(O)/[NH+]=C\CC(N)=O,28.8 ± 0.6
CC(=O)/[NH+]=C\CC(=N)O,31.4 ± 0.6

---

isomer,energy
Clc1cc[nH]c1,0.0
ClC1=CC=NC1,13.3 ± 0.4
ClC1=CCN=C1,13.8 ± 0.4

---

isomer,energy
C[C@@H]1CCC[C@@H]1Cl,0.0
C[C@@H]1CC[C@H](Cl)C1,1.0 ± 0.5
C=CC(C)CCCl,17.5 ± 0.5